Substitution at carbon, calculated (electronic energies, gas phase; relative to the pair in contact; products in contact; closed-shell steps only)

(reaction energy, barrier; kcal/mol)
CSCCl.[CH2-]C#N → CCC#N.[S-]CCl: -35.1 ± 0.5, 20.8 ± 0.5
CC(=O)CCCl.C[S-] → CSCCC(C)=O.[Cl-]: -28.2 ± 0.6, 12.0 ± 0.6
ClCCCl.[Br-] → ClCCBr.[Cl-]: 6.3 ± 0.5, 21.8 ± 0.3
Fc1ccc(CCl)cc1.[C-]#N → N#CCc1ccc(F)cc1.[Cl-]: -38.6 ± 0.8, 12.9 ± 0.8
C=[O+]C.ClCC1CO1 → C=O.C[O+]1CC1CCl: 4.9 ± 0.6, 20.2 ± 0.6
C=CCCCl.[F-] → FCCCl.[CH-]=C: 56.3 ± 0.4, 70.1 ± 0.4
C=C[O-].CCl → CCC=O.[Cl-]: -45.4 ± 0.3, 42.1 ± 0.3
C[O-].ClCC1CC1 → COCC1CC1.[Cl-]: -43.4 ± 0.5, 6.4 ± 0.5
COCCl.[CH2-]C#N → COCCC#N.[Cl-]: -50.8 ± 0.5, 6.9 ± 0.5
CCl.[CH2-]C#N → CCC#N.[Cl-]: -55.9 ± 0.3, 6.2 ± 0.3
C=C[O-].CC(=O)CCCl → C=COCCC(C)=O.[Cl-]: -19.1 ± 0.6, 16.1 ± 0.7
C=[O+]C.O=C(O)CCCl → C=O.C[OH+]C(=O)CCCl: 24.7 ± 0.7, 35.0 ± 0.6
CSCCl.[Br-] → CBr.[S-]CCl: 27.7 ± 0.4, 34.6 ± 0.3
CC(=O)CCCl.[C-]#N → CC(=O)CCC#N.[Cl-]: -38.9 ± 0.6, 13.9 ± 0.6
C=[O+]C.ClCOc1ccccc1 → C=O.C[O+](CCl)c1ccccc1: 8.4 ± 0.8, 54.7 ± 0.8